Easiest calculated reactions found for CP(C)C[Si](C)(C)Cl, by partner (electronic energies, gas phase; reactants and products apart; closed-shell steps only; from a machine-learned potential, ±0.7 kcal/mol)

| partner | products | barrier (kcal/mol) | reaction energy (kcal/mol) |
|---|---|---|---|
| hydrogen chloride | C.CP(C)C[Si](C)(Cl)Cl | 43 | -26 |
| borane | BC[Si](C)(Cl)CP(C)C.[H][H] | 18 | -2 |
| hydroxyborane | CP(C)C[Si](C)(C)[OH+][BH2-]Cl | 21 | -5 |
| dimethylborane | CB(C)Cl.C[SiH](C)CP(C)C | 18 | 3 |
| phosphaethene | CP(C)C[Si](C)(C)CPCl | 40 | -13 |
| hydrogen sulfide | C.CP(C)C[Si](C)(S)Cl | 53 | -16 |
| phosphine | CP(C)C[Si](C)(C)P.Cl | 63 | 22 |
| formic acid | C.CP(C)C[Si](C)(Cl)OC=O | 46 | -24 |
| hydrazoic acid | C[Si](C)(Cl)CP(C)(C)=NN=N | 19 | -10 |
| boron trifluoride | CB(F)F.CP(C)C[Si](C)(F)Cl | 45 | -5 |